Isomers, calculated energies in kcal/mol (gas phase, electronic energies; best shapes found)

isomer,energy
C=C([S-])N=[NH2+],0
NN1CC1=S,7 ± 1
C=C1SN1N,10 ± 1
N[N-]CC#[S+],31 ± 2